Calculated reaction path (gas phase, no zero-point energy; machine-learned potential, ±0.02 eV)

CC[C@]1(Br)COCO[C@H]1Cl → Br.C/C=C1/COCOC1Cl (loss of hydrogen bromide)

Reactant (Å):
C -1.88 0.03 -1.81
C -1.22 0.59 -0.56
C -0.40 -0.38 0.28
Br -1.49 -1.93 0.73
C 0.03 0.32 1.59
O 1.28 -0.18 2.02
C 2.29 0.22 1.14
O 1.84 0.23 -0.21
C 0.90 -0.75 -0.49
Cl 1.56 -2.39 -0.19
H -2.37 0.83 -2.36
H -1.15 -0.43 -2.48
H -2.62 -0.72 -1.56
H -0.54 1.41 -0.83
H -1.98 1.03 0.09
H -0.69 0.13 2.38
H 0.09 1.40 1.40
H 2.61 1.24 1.33
H 3.10 -0.49 1.27
H 0.73 -0.71 -1.55

Transition state (Å), 2.42 eV above it:
C -1.58 0.37 -1.93
C -1.32 0.63 -0.47
C -0.23 0.01 0.19
Br -2.33 -1.70 1.25
C 0.24 0.52 1.51
O 1.38 -0.19 1.93
C 2.42 -0.09 1.01
O 1.95 -0.16 -0.34
C 0.77 -0.89 -0.51
Cl 0.90 -2.57 0.04
H -2.53 0.83 -2.22
H -0.80 0.80 -2.56
H -1.66 -0.70 -2.13
H -1.51 1.64 -0.11
H -2.11 -0.03 0.16
H -0.54 0.36 2.25
H 0.44 1.59 1.41
H 2.93 0.87 1.07
H 3.09 -0.92 1.21
H 0.58 -0.93 -1.57

Product (Å), at 0.47 eV:
C -1.93 0.04 -1.86
C -1.41 0.59 -0.57
C -0.17 0.48 -0.11
Br -1.98 -2.08 2.10
C 0.29 0.99 1.23
O 1.18 0.01 1.77
C 2.37 -0.03 1.04
O 2.18 0.18 -0.35
C 0.95 -0.21 -0.84
Cl 0.75 -2.04 -0.72
H -2.46 0.81 -2.42
H -1.14 -0.37 -2.48
H -2.64 -0.76 -1.66
H -2.14 1.09 0.07
H -0.83 -2.00 1.27
H -0.54 1.09 1.92
H 0.80 1.95 1.14
H 3.06 0.76 1.35
H 2.79 -1.02 1.22
H 0.96 -0.02 -1.90

Changing bonds at start, saddle and product (Å; atoms numbered as listed): C2–H15 1.09, 1.19, 3.23; C3–Br4 1.95, 2.91, 3.84; Br4–H15 3.07, 2.01, 1.42


CCPCC(O)Br → Br.CCPCC=O (loss of hydrogen bromide)

Reactant (Å):
C -1.36 0.46 -2.58
C -0.77 -0.38 -1.45
P 0.18 0.67 -0.26
C 0.37 -0.61 1.08
C 1.30 -0.22 2.20
O 2.56 -0.02 1.70
Br 0.63 1.42 3.10
H -0.58 1.01 -3.11
H -1.87 -0.17 -3.31
H -2.07 1.18 -2.20
H -1.55 -0.94 -0.94
H -0.06 -1.11 -1.86
H -0.94 1.33 0.29
H -0.60 -0.89 1.49
H 0.80 -1.50 0.61
H 1.28 -0.95 3.01
H 3.16 0.21 2.42

Transition state (Å), 1.11 eV above it:
C -1.72 0.52 -2.28
C -0.82 -0.44 -1.49
P 0.25 0.52 -0.32
C 0.73 -0.96 0.79
C 1.33 -0.42 1.98
O 2.60 -0.36 2.08
Br 1.54 2.26 2.74
H -1.13 1.31 -2.76
H -2.26 -0.01 -3.06
H -2.45 0.99 -1.63
H -1.42 -1.18 -0.97
H -0.15 -0.97 -2.17
H -0.78 0.98 0.52
H -0.18 -1.52 1.02
H 1.45 -1.55 0.22
H 0.72 -0.08 2.82
H 2.77 0.39 2.72

Product (Å), at 0.25 eV:
C -1.82 0.03 -2.56
C -0.95 -0.72 -1.56
P 0.20 0.43 -0.69
C 0.83 -0.74 0.63
C 1.36 0.05 1.79
O 2.53 0.25 2.00
Br 2.25 2.08 4.67
H -1.21 0.58 -3.28
H -2.46 -0.66 -3.11
H -2.46 0.75 -2.05
H -1.56 -1.27 -0.84
H -0.32 -1.45 -2.08
H -0.77 1.06 0.13
H 0.02 -1.37 0.97
H 1.63 -1.34 0.21
H 0.60 0.49 2.46
H 2.60 1.30 3.51

Changing bonds at start, saddle and product (Å; atoms numbered as listed): C5–Br7 1.99, 2.79, 3.64; O6–H17 0.96, 1.00, 1.85; Br7–H17 2.89, 2.24, 1.44


C[C@]12CC[C@H](NN1)O2 → C=C1CCC(NN)O1

Reactant (Å):
C -1.46 0.19 -1.62
C -0.49 0.02 -0.49
C 0.83 0.80 -0.55
C 1.26 0.72 0.93
C 0.06 -0.00 1.54
N 0.15 -1.42 1.22
N -0.18 -1.41 -0.21
O -1.03 0.46 0.74
H -1.03 -0.20 -2.54
H -2.37 -0.36 -1.40
H -1.69 1.24 -1.76
H 0.66 1.82 -0.87
H 1.54 0.34 -1.23
H 1.37 1.71 1.37
H 2.18 0.16 1.09
H -0.14 0.17 2.60
H -0.65 -1.87 1.66
H 0.68 -1.66 -0.68

Transition state (Å), 3.22 eV above it:
C -1.52 0.17 -1.64
C -0.51 0.28 -0.58
C 0.90 0.86 -0.61
C 1.33 0.66 0.87
C 0.04 0.10 1.48
N -0.04 -1.35 1.19
N -0.30 -1.27 -0.23
O -0.99 0.67 0.69
H -1.12 0.37 -2.64
H -1.30 -1.35 -0.82
H -2.39 0.78 -1.44
H 0.84 1.91 -0.88
H 1.54 0.36 -1.33
H 1.59 1.60 1.34
H 2.16 -0.03 0.99
H -0.12 0.29 2.54
H -0.91 -1.68 1.60
H 0.46 -1.69 -0.76

Product (Å), at 0.43 eV:
C -1.56 1.40 -1.66
C -0.70 0.92 -0.76
C 0.79 0.82 -0.85
C 1.21 0.61 0.60
C -0.02 0.02 1.27
N 0.04 -1.41 1.43
N 0.21 -2.05 0.17
O -1.14 0.42 0.44
H -1.19 1.79 -2.59
H -0.68 -2.14 -0.31
H -2.62 1.41 -1.47
H 1.22 1.71 -1.31
H 1.06 -0.05 -1.45
H 1.45 1.56 1.07
H 2.06 -0.05 0.71
H -0.21 0.43 2.26
H -0.82 -1.71 1.89
H 0.58 -2.97 0.35

Changing bonds at start, saddle and product (Å; atoms numbered as listed): C1–H10 1.09, 1.75, 3.89; C2–N7 1.50, 1.60, 3.24; N7–H10 2.71, 1.16, 1.01